Computed barriers for different R in [R]n1ccnn1 (loss of nitrogen) (gas phase, no zero-point energy; products apart; closed-shell steps only; lowest routes found; ±2 kJ/mol)

R = trimethylsilyl: C[Si](C)(C)n1ccnn1 → C#CN[Si](C)(C)C.N#N

barrier relative to R = H, reaction energy (kJ/mol)
- trimethylsilyl  -10  +4
- tert-butyl  -10  +17
- isopropyl  -9  +19
- methyl  -5  +22
- silyl  -4  -4
- 2-oxopropyl  -3  +11
- H  0  0
- propargyl  +1  +15
- 4-methoxyphenyl  +2  +9
- 4-aminophenyl  +2  +12
- methylthio  +3  +6
- chloromethyl  +5  0
- 2-thienyl  +7  +8
- cyanomethyl  +7  +7
- methoxymethyl  +8  +14
- 2-furyl  +17  +11
(R = H: 386 kJ/mol)